Calculated reactions (gas phase, no zero-point energy; relative to separate molecules; ±0.8 kcal/mol)

reactant: C=C[C:4](C)=[CH2:3].CC(=O)CC([CH3:1])=[NH:2]
product: C=C[CH:4](C)[CH2:3][NH:2]C(CC(C)=O)=[CH2:1]
bonds: broken C1–H5; formed N2–C3, H5–C4
barrier: 45 kcal/mol

reactant: C=C(C)[CH:2]=[CH2:3].CC(=O)CC(C)=[NH:1]
product: C=C(C)[CH2:2][CH2:3]/[N:1]=C(/C)CC(C)=O
bonds: broken N1–H4; formed N1–C3, H4–C2
barrier: 50 kcal/mol